Calculated reaction energies (electronic energies, gas phase; relative to separate molecules; from a machine-learned potential, ±0.7 kcal/mol)

From C=COC.CC(=O)C(C)Br

| product | reaction energy (kcal/mol) | kind |
|---|---|---|
| COC(C)O/C(C)=C(/C)Br | -5 | addition |
| C=C(O[C@H](C)OC)[C@H](C)Br | -9 | addition |
| C=C(OCCOC)C(C)Br | 0 | addition |
| CO[C@H](Br)C[C@@H](C)C(C)=O | -25 |  |